Loss of ethanol, calculated (gas phase, electronic energies; closed-shell steps only)

barrier in eV
C/C=C/C(COC)OCC>>CC=C=CCOC.CCO  3.50 ± 0.02
CCOC1(Cl)CC/C1=N\CO>>CCO.O/C=N/C1=C(Cl)CC1  3.91 ± 0.03
C=C(CBr)N(C)OCC>>C=NC(=C)CBr.CCO  2.49 ± 0.03
C=C=CC(O)CCO>>C=C=CC=O.CCO  4.02 ± 0.02
C=NC(S)CCO>>C=NC=S.CCO  3.57 ± 0.02